Calculated reactions (gas phase, electronic energies; closed-shell steps only; ±0.04 eV)

reactant: COc1ccc([C@@H]2NC(=O)[C@@H]2F)cc1
product: COc1ccc(/C=[NH+]\C([O-])=C\F)cc1
barrier: 2.03 eV

reactant: COc1ccc([C@@H]2NC(=O)[C@@H]2F)cc1
product: COc1ccc(C(CF)N=C=O)cc1
barrier: 4.40 eV

reactant: CO[C@@H]1NC(=O)[C@@H]1c1ccncc1
product: CO/C=C\c1ccncc1.N=C=O
barrier: 1.84 eV

reactant: CO[C@@H]1NC(=O)[C@@H]1c1ccncc1
product: COC=N.O=C=Cc1ccncc1
barrier: 2.03 eV

reactant: CO[C@@H]1NC(=O)[C@@H]1c1ccncc1
product: CO.O=C1N=CC1c1ccncc1
barrier: 2.80 eV

reactant: CO[C@@H]1NC(=O)[C@@H]1c1ccncc1
product: CO[C@@H]1N=C(O)[C@@H]1c1ccncc1
barrier: 2.81 eV

reactant: CP(C)[C@@H]1C(=O)N[C@@H]1C(C)(C)C
product: CP(C)/C=C\C(C)(C)C.N=C=O
barrier: 2.15 eV

reactant: CP(C)[C@@H]1C(=O)N[C@@H]1C(C)(C)C
product: CP(C)CC(N=C=O)C(C)(C)C
barrier: 4.12 eV

reactant: CC#C[C@@H]1NC(=O)[C@@H]1Oc1ccccc1
product: CC#C[C@@H]1N=C(O)[C@@H]1Oc1ccccc1
barrier: 2.76 eV